Reactions found by calculation (electronic energies, gas phase; products in contact; ±0.6 kcal/mol)

reactant: C=CC(N(C)C)([CH:1]=C)[O-:2]
product: C=CC(N(C)C)([C-:1]=C)[OH:2]
bonds: broken C1–H3; formed O2–H3
barrier: 38.3 kcal/mol
reaction energy: 24.7 kcal/mol

reactant: C=CC(C=[CH2:1])(N(C)C)[O-:2]
product: C=CC1(N(C)C)[CH-][CH2:1][O:2]1
bonds: formed C1–O2
barrier: 55.3 kcal/mol
reaction energy: 40.0 kcal/mol

reactant: C=C[C:1](C=C)([O-:2])[N:3](C)[CH3:4]
product: C=C[C:1](C=C)=[N:3]C.[O-:2][CH3:4]
bonds: broken C1–O2, N3–C4; formed O2–C4
barrier: 68.6 kcal/mol
reaction energy: 18.4 kcal/mol